Calculated barriers (gas phase, electronic energies; relative to separate molecules; ±3 kJ/mol)

reactant: C=C1CNC(C)(C=N)O1
product: C=C(O)C/N=C(/C)C=N
barrier: 181 kJ/mol

reactant: C=C1CNC(C)(C=N)O1
product: C=C(C=N)NCC(C)=O
barrier: 182 kJ/mol

reactant: C=C1CNC(C)(C=N)O1
product: C=C=O.C=[NH+][C-](C)C=N
barrier: 191 kJ/mol

reactant: C=C1CNC(C)(C=N)O1
product: CC(=O)C/N=C(/C)C=N
barrier: 198 kJ/mol

reactant: C=C1CNC(C)(C=N)O1
product: CC(=O)C/N=C(\C)C=N
barrier: 204 kJ/mol

reactant: CCC1(C)OB(C)CN1C
product: C/C=C(/C)N(C)CB(C)O
barrier: 218 kJ/mol

reactant: CCC1(C)OB(C)CN1C
product: C=C(CC)OB(C)CNC
barrier: 292 kJ/mol

reactant: CCC1(C)OB(C)CN1C
product: C/C=C(\C)OB(C)CNC
barrier: 433 kJ/mol

reactant: CC(O)CC=C=CCl
product: C=C/C=C\Cl.CC=O
barrier: 174 kJ/mol

reactant: CC(O)CC=C=CCl
product: CC1CC=C(CCl)O1
barrier: 229 kJ/mol

reactant: CC(O)CC=C=CCl
product: C#C/C=C/C(C)O.Cl
barrier: 238 kJ/mol

reactant: CC(O)CC=C=CCl
product: CC1CC/C(=C\Cl)O1
barrier: 265 kJ/mol

reactant: CC(O)CC=C=CCl
product: CC1CC/C(=C/Cl)O1
barrier: 270 kJ/mol

reactant: CC(O)CC=C=CCl
product: CC=C=CCl.CC=O
barrier: 377 kJ/mol

reactant: CC(O)CC=C=CCl
product: C.O=CCC=C=CCl
barrier: 380 kJ/mol

reactant: CP/N=C(/C)N.SC1=CSCN1
product: CPNC(C)=[NH2+].[S-]C1=CSCN1
barrier: -15 kJ/mol

reactant: CP/N=C(/C)N.SC1=CSCN1
product: CPN[C@](C)(N)[C@@H]1SCN=C1S
barrier: 91 kJ/mol

reactant: CP/N=C(/C)N.SC1=CSCN1
product: CPN[C@](C)(N)[C@H]1SCN=C1S
barrier: 120 kJ/mol

reactant: C#CC(C)CS.CC(=O)CPBr
product: CC(=C=CC(C)(O)CPBr)CS
barrier: 147 kJ/mol

reactant: C#CC(C)CS.CC(=O)CPBr
product: C=C(O/C(C)=C/PBr)C(C)CS
barrier: 168 kJ/mol

reactant: C#CC(C)CS.CC(=O)CPBr
product: C=C(CPBr)OC(=C)C(C)CS
barrier: 172 kJ/mol

reactant: CCCC(=O)CC(O)SC
product: C=C(O)CCC.CSC=O
barrier: 154 kJ/mol